Easiest reactions found, calculated (gas phase, no zero-point energy; relative to separate molecules; products apart, ions in contact; closed-shell steps only)

Reactant: CPCC(C)=N
Product: C=C(C)N.C=P
Barrier: 49.0 ± 0.4 kcal/mol
Reaction energy: 32.9 ± 0.4 kcal/mol

Reactant: CPCC(C)=N
Product: CP/C=C(/C)N
Barrier: 66.2 ± 0.4 kcal/mol
Reaction energy: 0.1 ± 0.4 kcal/mol

Reactant: CPCC(C)=N
Product: C=C(N)CPC
Barrier: 68.7 ± 0.4 kcal/mol
Reaction energy: 4.1 ± 0.4 kcal/mol

Reactant: CPCC(C)=N
Product: CC#N.CPC
Barrier: 99.5 ± 0.5 kcal/mol
Reaction energy: 5.7 ± 0.4 kcal/mol

Reactant: CPCC(C)=N
Product: C.CPCC#N
Barrier: 101.1 ± 0.4 kcal/mol
Reaction energy: 4.1 ± 0.4 kcal/mol

---

Reactant: C=CP1CN1SC
Product: C=C[P-][N+](=C)SC
Barrier: 27.9 ± 0.5 kcal/mol
Reaction energy: 15.7 ± 0.5 kcal/mol

Reactant: C=CP1CN1SC
Product: CSN1CC=PC1
Barrier: 35.9 ± 2.1 kcal/mol
Reaction energy: -12.8 ± 0.5 kcal/mol

Reactant: C=CP1CN1SC
Product: C=N/P=C\CSC
Barrier: 44.1 ± 0.6 kcal/mol
Reaction energy: -15.2 ± 0.5 kcal/mol

Reactant: C=CP1CN1SC
Product: C/C=P\C=N\SC
Barrier: 49.7 ± 0.5 kcal/mol
Reaction energy: -7.0 ± 0.5 kcal/mol

Reactant: C=CP1CN1SC
Product: C=C/P=C\NSC
Barrier: 55.1 ± 0.5 kcal/mol
Reaction energy: -4.6 ± 0.5 kcal/mol

---

Reactant: C=C=CNCCl.CCC(O)NO
Product: CCC(O)NO/C(C)=C\NCCl
Barrier: 43.0 ± 0.8 kcal/mol
Reaction energy: -34.1 ± 0.8 kcal/mol

Reactant: C=C=CNCCl.CCC(O)NO
Product: C=C[C@@H](NCCl)N(O)[C@H](O)CC
Barrier: 47.7 ± 0.8 kcal/mol
Reaction energy: -31.4 ± 0.9 kcal/mol

---

Reactant: CC1=C=C(C)C(N)=C([SiH3])O1
Product: CC#C/C(C)=C(/N)C(=O)[SiH3]
Barrier: 15.2 ± 0.7 kcal/mol
Reaction energy: -19.5 ± 0.7 kcal/mol

Reactant: CC1=C=C(C)C(N)=C([SiH3])O1
Product: CC1=C=C(C)C(=N)C([SiH3])O1
Barrier: 80.5 ± 0.8 kcal/mol
Reaction energy: 7.3 ± 0.7 kcal/mol

---

Reactant: C=C(Cl)[C@@](P)(CCl)[C@@H](C)N
Product: C=C(P)C(=C)Cl.CC=[NH2+].[Cl-]
Barrier: 38.6 ± 0.7 kcal/mol
Reaction energy: 17.7 ± 0.7 kcal/mol

Reactant: C=C(Cl)[C@@](P)(CCl)[C@@H](C)N
Product: C/C(Cl)=C(/P)CCl.CC=N
Barrier: 45.6 ± 0.7 kcal/mol
Reaction energy: 11.8 ± 0.7 kcal/mol

Reactant: C=C(Cl)[C@@](P)(CCl)[C@@H](C)N
Product: C[C@@H](N)[C@@]1(CCl)P[C@@]1(C)Cl
Barrier: 58.9 ± 2.1 kcal/mol
Reaction energy: -8.4 ± 0.7 kcal/mol

Reactant: C=C(Cl)[C@@](P)(CCl)[C@@H](C)N
Product: C=C1P[C@]1(CCl)[C@@H](C)N.Cl
Barrier: 68.9 ± 0.8 kcal/mol
Reaction energy: 15.0 ± 0.7 kcal/mol

Reactant: C=C(Cl)[C@@](P)(CCl)[C@@H](C)N
Product: C[C@]1(Cl)C[C@@H](N)[C@]1(P)CCl
Barrier: 71.3 ± 2.1 kcal/mol
Reaction energy: -6.0 ± 0.7 kcal/mol

Reactant: C=C(Cl)[C@@](P)(CCl)[C@@H](C)N
Product: C.C=C(Cl)C(P)(C=N)CCl
Barrier: 83.8 ± 2.1 kcal/mol
Reaction energy: 12.9 ± 0.7 kcal/mol

Reactant: C=C(Cl)[C@@](P)(CCl)[C@@H](C)N
Product: C=C(Cl)C(P)CCl.CC=N
Barrier: 90.2 ± 0.7 kcal/mol
Reaction energy: 14.8 ± 0.7 kcal/mol

---

Reactant: C#CC(O)(CN)CS
Product: C=C=C(O)CN.C=S
Barrier: 48.0 ± 0.6 kcal/mol
Reaction energy: 28.0 ± 0.6 kcal/mol

Reactant: C#CC(O)(CN)CS
Product: C=C=C(O)CS.C=N
Barrier: 54.1 ± 0.6 kcal/mol
Reaction energy: 24.6 ± 0.6 kcal/mol

Reactant: C#CC(O)(CN)CS
Product: NCC1(O)C=CSC1
Barrier: 61.5 ± 0.6 kcal/mol
Reaction energy: -33.1 ± 0.6 kcal/mol

Reactant: C#CC(O)(CN)CS
Product: C#CC(=O)CN.CS
Barrier: 66.5 ± 0.6 kcal/mol
Reaction energy: 15.6 ± 0.6 kcal/mol

Reactant: C#CC(O)(CN)CS
Product: NCC(=C=CO)CS
Barrier: 72.7 ± 0.6 kcal/mol
Reaction energy: 3.0 ± 0.6 kcal/mol

Reactant: C#CC(O)(CN)CS
Product: C=C1OC1(CN)CS
Barrier: 77.3 ± 0.6 kcal/mol
Reaction energy: 3.1 ± 0.6 kcal/mol

Reactant: C#CC(O)(CN)CS
Product: OC1(CS)C=CNC1
Barrier: 78.2 ± 0.6 kcal/mol
Reaction energy: -28.0 ± 0.6 kcal/mol

---

Reactant: C1C[C@H]2NN[C@@H]12.CPN(C)C=O
Product: CPN(C)[C@@H](O)N1N[C@@H]2CC[C@@H]21
Barrier: 34.0 ± 0.8 kcal/mol
Reaction energy: -2.7 ± 0.9 kcal/mol

---

Reactant: CC(CN)=C1CC1
Product: [CH2-]C1=C(C)C[NH2+]C1
Barrier: 50.1 ± 0.5 kcal/mol
Reaction energy: 30.1 ± 0.5 kcal/mol

Reactant: CC(CN)=C1CC1
Product: C=C(C)C(=C)CN
Barrier: 59.7 ± 2.1 kcal/mol
Reaction energy: -18.9 ± 0.5 kcal/mol

Reactant: CC(CN)=C1CC1
Product: C=C/C=C(/C)CN
Barrier: 77.2 ± 2.1 kcal/mol
Reaction energy: -18.5 ± 0.5 kcal/mol